Lowest calculated barriers found (gas phase, no zero-point energy; reactants and products apart; closed-shell steps only; from a machine-learned potential)

C#CC(C)=N
* C#CC(=C)N, Ea = 284 ± 1 kJ/mol, ΔE 15 ± 2 kJ/mol
* C=C1N=C1C, Ea = 383 ± 2 kJ/mol, ΔE 58 ± 2 kJ/mol
* C.C#CC#N, Ea = 440 ± 2 kJ/mol, ΔE 31 ± 2 kJ/mol

N=CCCF.NO
* NOC(N)CCF, Ea = 173 ± 2 kJ/mol, ΔE -79 ± 2 kJ/mol
* NC(CCF)NO, Ea = 186 ± 2 kJ/mol, ΔE -79 ± 2 kJ/mol
* F.N=CCCON, Ea = 259 ± 2 kJ/mol, ΔE -13 ± 2 kJ/mol

CN(C)CC(C)(C)C=N
* CC(C)=C=N.CN(C)C, Ea = 290 ± 3 kJ/mol, ΔE 118 ± 3 kJ/mol
* C=N.CC(C)=CN(C)C, Ea = 300 ± 3 kJ/mol, ΔE 104 ± 3 kJ/mol
* C=C(C)CN(C)C.C=N, Ea = 359 ± 9 kJ/mol, ΔE 109 ± 3 kJ/mol